Lowest calculated barriers found (gas phase, no zero-point energy; products apart; closed-shell steps only; machine-learned potential)

Start: C/C=C(\CC)C1CS1
  CCC1=CCSC1C   barrier 44.2 ± 2.1 kcal/mol; ΔE = -17.8 ± 0.6 kcal/mol
  C/C=C(\CC)CC=S   barrier 49.8 ± 0.6 kcal/mol; ΔE = 2.7 ± 0.6 kcal/mol
  C=C/C(=C\CS)CC   barrier 54.5 ± 2.1 kcal/mol; ΔE = 1.7 ± 0.6 kcal/mol
  C=[S+][CH-]/C(=C/C)CC   barrier 56.1 ± 0.6 kcal/mol; ΔE = 32.4 ± 0.6 kcal/mol
  C=C(S)/C(=C/C)CC   barrier 61.7 ± 2.1 kcal/mol; ΔE = 0.5 ± 0.6 kcal/mol
  C.C=CC(=C)C1CS1   barrier 83.6 ± 0.6 kcal/mol; ΔE = 18.9 ± 0.6 kcal/mol


Start: CN(C)C[C@H](CO)[C@H]1CO1
  C[N+]1(C)C[C@H](CO)[C@H]([O-])C1   barrier 32.6 ± 0.7 kcal/mol; ΔE = 12.3 ± 0.7 kcal/mol
  CC(=O)C(CO)CN(C)C   barrier 61.3 ± 2.1 kcal/mol; ΔE = -25.9 ± 0.7 kcal/mol
  CN(C)CC(CO)CC=O   barrier 61.7 ± 2.1 kcal/mol; ΔE = -21.6 ± 0.7 kcal/mol
  CN(C)C/C(=C/CO)CO   barrier 63.3 ± 0.7 kcal/mol; ΔE = -10.2 ± 0.7 kcal/mol
  C=C(CN(C)C)C1CO1.O   barrier 73.7 ± 0.7 kcal/mol; ΔE = 12.9 ± 0.7 kcal/mol
  C=O.CN(C)CCC1CO1   barrier 96.9 ± 0.7 kcal/mol; ΔE = 22.5 ± 0.7 kcal/mol


Start: CC#CC(C)CO
  C=O.CC=C=CC   barrier 48.3 ± 0.3 kcal/mol; ΔE = 22.8 ± 0.3 kcal/mol
  C=C(C)C#CC.O   barrier 70.7 ± 0.3 kcal/mol; ΔE = 9.6 ± 0.3 kcal/mol
  CC1=CC(C)CO1   barrier 79.9 ± 0.3 kcal/mol; ΔE = -24.1 ± 0.3 kcal/mol
  C/C=C1/OCC1C   barrier 80.4 ± 0.4 kcal/mol; ΔE = -3.5 ± 0.3 kcal/mol
  CC#CC(C)C=O.[H][H]   barrier 92.2 ± 0.3 kcal/mol; ΔE = 26.3 ± 0.3 kcal/mol
  C=O.CC#CCC   barrier 93.7 ± 0.3 kcal/mol; ΔE = 20.7 ± 0.3 kcal/mol
  CC#CCC(C)O   barrier 103.0 ± 0.4 kcal/mol; ΔE = -1.4 ± 0.3 kcal/mol


Start: OCC1CON=CO1
  C1ON[C@H]2OC[C@@H]1O2   barrier 57.0 ± 0.6 kcal/mol; ΔE = 1.7 ± 0.6 kcal/mol
  N=COC(C=O)CO   barrier 59.6 ± 2.1 kcal/mol; ΔE = -29.3 ± 0.6 kcal/mol
  O=CNOC/C=C\O   barrier 62.9 ± 0.6 kcal/mol; ΔE = 2.0 ± 0.6 kcal/mol
  C=CCO.O=CN=O   barrier 66.0 ± 0.6 kcal/mol; ΔE = 42.7 ± 2.1 kcal/mol
  O/C=C\CO/N=C\O   barrier 69.9 ± 0.6 kcal/mol; ΔE = 2.1 ± 0.6 kcal/mol
  O/C=N\O/C=C/CO   barrier 73.2 ± 0.6 kcal/mol; ΔE = 5.9 ± 0.6 kcal/mol
  O=CNO/C=C/CO   barrier 75.3 ± 0.6 kcal/mol; ΔE = 7.0 ± 0.6 kcal/mol
  C=C1CON=CO1.O   barrier 77.0 ± 0.6 kcal/mol; ΔE = 11.8 ± 0.6 kcal/mol
  C=C(CO)O/C=N\O   barrier 81.8 ± 0.6 kcal/mol; ΔE = 11.1 ± 0.6 kcal/mol
  C1=NOCCO1.C=O   barrier 120.5 ± 0.6 kcal/mol; ΔE = 22.3 ± 0.6 kcal/mol


Start: CC(=O)CC1(S)CCNOC1
  CC(=O)CC(S)(C=O)CCN   barrier 63.5 ± 2.1 kcal/mol; ΔE = -30.8 ± 0.8 kcal/mol
  CC(=O)/C=C1\CCNOC1.S   barrier 66.5 ± 0.8 kcal/mol; ΔE = 18.7 ± 0.8 kcal/mol
  C=C(O)CC1(S)CCNOC1   barrier 75.3 ± 0.8 kcal/mol; ΔE = 12.8 ± 0.8 kcal/mol
  CC(=O)[C@H]1NCC[C@]1(S)CO   barrier 79.1 ± 2.1 kcal/mol; ΔE = -33.2 ± 0.8 kcal/mol
  C=CC(S)(CON)CC(C)=O   barrier 80.7 ± 0.8 kcal/mol; ΔE = 18.5 ± 0.8 kcal/mol
  CONCCC(=S)CC(C)=O   barrier 82.5 ± 0.8 kcal/mol; ΔE = 16.7 ± 0.8 kcal/mol
  C[C@H]1C[C@]2(CCNOC2)SO1   barrier 93.4 ± 0.8 kcal/mol; ΔE = 11.3 ± 0.8 kcal/mol


Start: CC/C(C)=C(/NN)C(F)CF
  C=C(CC)C(=N)C(F)CF.N   barrier 49.8 ± 2.2 kcal/mol; ΔE = -13.3 ± 0.8 kcal/mol
  C/C=C(C)/C(=C/CF)NN.F   barrier 57.0 ± 0.8 kcal/mol; ΔE = 8.0 ± 0.8 kcal/mol
  C=C(F)/C(NN)=C(/C)CC.F   barrier 68.4 ± 0.8 kcal/mol; ΔE = 7.1 ± 0.8 kcal/mol
  CC[C@H](C)/C(=[NH+]/[NH-])[C@@H](F)CF   barrier 72.3 ± 0.8 kcal/mol; ΔE = 8.9 ± 0.8 kcal/mol


Start: OCC(Cc1ccccc1)C1CC1
  C1=C[C@H]2C[C@@H](C3CC3)CO[C@@H]2C=C1   barrier 87.2 ± 0.5 kcal/mol; ΔE = 21.0 ± 0.6 kcal/mol
  C=O.c1ccc(CCC2CC2)cc1   barrier 92.8 ± 0.5 kcal/mol; ΔE = 19.1 ± 0.5 kcal/mol


Start: Cc1ccc(CC(CO)OC(F)(F)F)cc1
  Cc1ccc(/C=C/CO)cc1.OC(F)(F)F   barrier 56.3 ± 1.1 kcal/mol; ΔE = 15.5 ± 1.1 kcal/mol
  C=O.Cc1ccc(CCOC(F)(F)F)cc1   barrier 101.4 ± 1.1 kcal/mol; ΔE = 22.3 ± 1.1 kcal/mol


Start: CCCC(Cl)(CF)OC
  CC/C=C(\CF)OC.Cl   barrier 39.2 ± 0.6 kcal/mol; ΔE = 20.9 ± 0.6 kcal/mol
  CCCC(F)(CCl)OC   barrier 47.0 ± 0.7 kcal/mol; ΔE = -5.4 ± 0.6 kcal/mol
  CCC/C(Cl)=C\F.CO   barrier 79.1 ± 0.7 kcal/mol; ΔE = 22.5 ± 0.7 kcal/mol
  CC/C=C(/Cl)CF.CO   barrier 80.0 ± 0.7 kcal/mol; ΔE = 23.5 ± 0.7 kcal/mol
  COC1(Cl)CCCC1.F   barrier 96.7 ± 0.6 kcal/mol; ΔE = -4.5 ± 0.6 kcal/mol


Start: C#CC(=C)C(N)C(C)(C)NN
  C#C/C(C)=C/N.CC(C)=NN   barrier 44.1 ± 0.8 kcal/mol; ΔE = 3.8 ± 0.8 kcal/mol
  C#C[C@]1(C)NNC(C)(C)[C@H]1N   barrier 55.2 ± 0.8 kcal/mol; ΔE = -13.4 ± 0.8 kcal/mol
  C#CC=C.CC(C)(C=N)NN   barrier 100.2 ± 0.8 kcal/mol; ΔE = 21.1 ± 0.8 kcal/mol
  C#CC(=C)C=N.CC(C)NN   barrier 104.1 ± 0.8 kcal/mol; ΔE = 19.8 ± 0.8 kcal/mol


Start: C#CC1(C(C)C)OC1=C
  C#CC(C(=C)O)=C(C)C   barrier 46.7 ± 0.4 kcal/mol; ΔE = -24.1 ± 0.4 kcal/mol


Start: COCC(CO)CC1CCC1
  C=C.C=CCC(CO)COC   barrier 71.1 ± 2.0 kcal/mol; ΔE = 22.7 ± 0.4 kcal/mol
  C=C(CC)CC(CO)COC   barrier 83.1 ± 2.0 kcal/mol; ΔE = -5.7 ± 0.4 kcal/mol
  C=O.CC(CO)CC1CCC1   barrier 91.5 ± 2.0 kcal/mol; ΔE = 10.9 ± 0.4 kcal/mol
  C=O.COCCCC1CCC1   barrier 96.5 ± 0.5 kcal/mol; ΔE = 21.4 ± 0.4 kcal/mol
  CCC/C=C/C(CO)COC   barrier 101.9 ± 0.4 kcal/mol; ΔE = -5.4 ± 0.4 kcal/mol